Isomers by computed energy, kJ/mol (gas phase, no zero-point energy; best shapes found; ±3 kJ/mol)

isomer,energy
C[C@@H]1C[C@@H](C)[C@@H](F)NS1,0
C[C@@H]1C[C@@H](C)N(S)[C@@H]1F,12
CC[C@H]1SN[C@H](F)[C@@H]1C,13
C/C=C/[C@@H](C)[C@@H](F)NS,69

isomer,energy
CCC(=O)CC(=O)OCN,0
NCOC(=O)CC1(O)CC1,71
OC1(CC2(O)NCO2)CC1,193

isomer,energy
CC(=O)CONC(=O)CO,0
C/C(O)=C\ONC(=O)CO,56
CC(=O)CONC1(O)CO1,127

isomer,energy
NCC#CC1(F)N=NS1,0
NCC#C/C(F)=N/N=S,5
FC(=C=C1CN1)NN=S,87